Easiest computed reactions found for CS(=O)(=O)Cl, by partner (gas phase, no zero-point energy; relative to separate molecules; products apart, ions in contact; closed-shell steps only; machine-learned potential)

| partner | products | barrier (kJ/mol) | reaction energy (kJ/mol) |
|---|---|---|---|
| formaldehyde oxide | CS1(=O)(Cl)OCOO1 | 30 ± 2 | -46 ± 2 |
| hydrazine | CS(=O)(=O)[NH2+]N.[Cl-] | 80 ± 2 | +23 ± 2 |
| dimethylborane | CB(C)OS(C)=O.Cl | 92 ± 2 | -170 ± 2 |
| hydroxylamine | CS(=O)(=O)NO.Cl | 103 ± 2 | -20 ± 2 |
| methylamine | C=S(=O)=O.C[NH3+].[Cl-] | 104 ± 2 | +60 ± 2 |
| hydroxyborane | C[SH](=O)(Cl)OBO | 107 ± 2 | +36 ± 2 |
| trimethylphosphine | C=S(=O)([O-])[P+](C)(C)C.Cl | 125 ± 3 | +111 ± 3 |
| ammonia | CS(N)(=O)=O.Cl | 134 ± 2 | -21 ± 2 |
| phosphoric acid | CS(=O)(=O)OP(=O)(O)O.Cl | 138 ± 3 | -4 ± 3 |
| performic acid | CS(=O)(O)(Cl)OOC=O | 140 ± 3 | +125 ± 3 |
| nitric acid | C=S(=O)(O)Cl.O=[N+]([O-])O | 145 ± 3 | +195 ± 3 |
| methanol | COS(C)(=O)=O.Cl | 149 ± 2 | -42 ± 2 |
| phosphaethene | C=S(=O)(Cl)OPC | 160 ± 2 | +43 ± 2 |
| ethanol | CCOS(C)(=O)=O.Cl | 161 ± 2 | -44 ± 2 |
| hydrogen peroxide | CS(=O)(O)(Cl)OO | 167 ± 2 | +117 ± 2 |
| methyl hydroperoxide | COOS(C)(=O)(O)Cl | 170 ± 3 | +123 ± 2 |
| phenol | CS(=O)(O)(Cl)Oc1ccccc1 | 170 ± 4 | +144 ± 4 |
| vinyl alcohol | C=COS(C)(=O)(O)Cl | 174 ± 2 | +140 ± 2 |
| methanethiol | CSS(C)(=O)(O)Cl | 183 ± 2 | +151 ± 2 |
| silane | C[SH](=O)(Cl)O[SiH3] | 185 ± 2 | +73 ± 2 |
| hydrazoic acid | CS1(=O)(Cl)NO1.N#N | 190 ± 9 | +79 ± 2 |
| cyclopentadiene | CS(=O)(=O)[C@H]1CC=C[C@@H]1Cl | 200 ± 3 | -85 ± 3 |
| acetic acid | C=S(=O)(Cl)OC(C)(O)O | 202 ± 3 | +199 ± 3 |
| diazomethane | CS1(=O)(Cl)N=NCO1 | 203 ± 2 | +103 ± 2 |
| isoprene | C=CC(C)(C)OS(=C)(=O)Cl | 216 ± 3 | +141 ± 3 |
| methyl azide | C/N=[N+](\Cl)N=S(C)(=O)[O-] | 225 ± 3 | +162 ± 3 |
| pyrrole | CS(=O)(O)(Cl)n1cccc1 | 226 ± 3 | +174 ± 3 |
| 1,3-butadiene | CS(=O)(=O)C/C=C\CCl | 230 ± 9 | -83 ± 3 |
| nitrone | CON(C)CS(=O)(=O)Cl | 237 ± 3 | -30 ± 3 |
| formonitrile oxide | C#N.O=S(=O)(Cl)CO | 288 ± 2 | -188 ± 2 |